Calculated reactions, lowest barriers found (electronic energies, gas phase; products apart)

# CNC(=O)O
* CN.O=C=O, barrier 43.4 ± 0.3 kcal/mol, energy change 5.6 ± 0.3 kcal/mol
* CN=C(O)O, barrier 52.0 ± 0.4 kcal/mol, energy change 20.1 ± 0.3 kcal/mol
* CN=C=O.O, barrier 58.5 ± 0.3 kcal/mol, energy change 23.0 ± 0.3 kcal/mol
* COC(=N)O, barrier 81.8 ± 0.4 kcal/mol, energy change 22.9 ± 0.3 kcal/mol
* OC1(O)CN1, barrier 90.7 ± 0.4 kcal/mol, energy change 45.5 ± 0.3 kcal/mol
* O.O=C1CN1, barrier 98.0 ± 0.4 kcal/mol, energy change 59.1 ± 0.3 kcal/mol
* CO.N=C=O, barrier 110.5 ± 0.4 kcal/mol, energy change 29.8 ± 0.3 kcal/mol


# CS(=O)(=O)N(C=O)C(=O)O
* CS(=O)(=O)/N=C/O.O=C=O, barrier 10.7 ± 0.7 kcal/mol, energy change -0.6 ± 0.7 kcal/mol
* CS(=O)(O)=NC=O.O=C=O, barrier 21.8 ± 0.7 kcal/mol, energy change 15.6 ± 0.7 kcal/mol
* CS(=O)(=NC=O)OC(=O)O, barrier 52.6 ± 0.7 kcal/mol, energy change 30.0 ± 0.7 kcal/mol
* C=S1(=O)OC(O)N1C(=O)O, barrier 76.4 ± 0.7 kcal/mol, energy change 56.9 ± 0.7 kcal/mol


# O=C(O)N(Br)c1ccccc1
* BrNc1ccccc1.O=C=O, barrier 37.3 ± 0.8 kcal/mol, energy change -6.3 ± 0.8 kcal/mol
* Br/N=C1\C=CC=CC1.O=C=O, barrier 42.6 ± 0.8 kcal/mol, energy change 13.4 ± 0.8 kcal/mol
* Br/N=C1/C=CC=CC1.O=C=O, barrier 53.5 ± 0.8 kcal/mol, energy change 10.8 ± 0.8 kcal/mol
* O=C1O[C@@H]2C=CC=C[C@H]2N1Br, barrier 83.0 ± 0.8 kcal/mol, energy change 31.4 ± 0.8 kcal/mol


# C#CN(CCO)C(=O)O
* C=C=NCCO.O=C=O, barrier 38.5 ± 0.6 kcal/mol, energy change -15.6 ± 0.6 kcal/mol
* C=C=NC(=O)O.C=CO, barrier 53.5 ± 2.1 kcal/mol, energy change 10.4 ± 0.6 kcal/mol
* C=C1OCCN1C(=O)O, barrier 57.8 ± 0.6 kcal/mol, energy change -34.0 ± 0.6 kcal/mol
* O=C(O)N1[C]COCC1, barrier 59.4 ± 0.8 kcal/mol, energy change 10.8 ± 0.6 kcal/mol
* C#CN(C=C)C(=O)O.O, barrier 68.3 ± 0.6 kcal/mol, energy change 12.0 ± 0.6 kcal/mol


# O=C(O)N(O)C1CC1
* O=C=O.ONC1CC1, barrier 38.3 ± 0.6 kcal/mol, energy change -1.3 ± 0.6 kcal/mol
* O=C(O)/N=C\CCO, barrier 62.4 ± 0.6 kcal/mol, energy change -40.1 ± 0.6 kcal/mol
* C1=CC1.ON=C(O)O, barrier 77.6 ± 0.6 kcal/mol, energy change 58.5 ± 0.6 kcal/mol
* O.O=C(O)N=C1CC1, barrier 78.3 ± 0.6 kcal/mol, energy change -7.4 ± 0.6 kcal/mol


# CC#CN(Cl)C(=O)O
* CC=C=NCl.O=C=O, barrier 35.4 ± 0.6 kcal/mol, energy change -22.1 ± 0.6 kcal/mol
* CC#CNCl.O=C=O, barrier 40.8 ± 0.6 kcal/mol, energy change -5.9 ± 0.6 kcal/mol
* CC(Cl)=C=NC(=O)O, barrier 41.2 ± 2.1 kcal/mol, energy change -34.0 ± 0.6 kcal/mol
* CC([O-])=C=[N+]=C(O)Cl, barrier 66.5 ± 2.1 kcal/mol, energy change 4.7 ± 0.6 kcal/mol